Isomers, calculated energies in kcal/mol (gas phase, electronic energies; best shapes found; ±0.4 kcal/mol)

C#C/N=C(/N)[SiH3] < C#CNC(=N)[SiH3] < C=C=NC(N)=[SiH2]
0.0, 4.9, 17.2

---

C=N/C=C/C=O < O/C=C1\C=NC1 < C#C/C=N\CO < C=NC=C=CO < C=[NH+]C=C=C[O-] < CN1C=C1C=O
0.0, 16.8, 25.3, 26.9, 55.8, 58.2

---

C=NC1OC(=N)SC1=C < C=NC(O)C(=C)SC#N < C=N[C@@H]1O[C@]1(C)SC#N
0.0, 9.8, 18.0

---

N[C@H]1[C@H](Cl)S[C@H](O)[C@@]1(O)CO < N[C@H]([C@H](O)C(=O)CO)[C@@H](S)Cl < N[C@@H]([C@@H](S)Cl)[C@@](O)(C=O)CO < OC[C@]1(O)[C@@H](O)N[C@H]1[C@@H](S)Cl
0.0, 4.7, 9.4, 22.1